Calculated reactions, lowest barriers found (gas phase, no zero-point energy; relative to the pair in contact; products in contact)

Reactions of NC(=O)C1=CC(=O)OC1=O.[Br-]
1. NC([O-])=C=CC(=O)Br.O=C=O; ΔE = 51.7 ± 0.8 kcal/mol   Ea = 54.6 ± 0.8 kcal/mol

Reactions of CC#CC1=CC(=O)OC1=O.[Br-]
1. CC(Br)=C=C1C=C([O-])OC1=O; ΔE = 7.6 ± 0.8 kcal/mol   Ea = 7.9 ± 0.8 kcal/mol  (addition)

Reactions of O=C1C=C(c2cccs2)C(=O)O1.[Br-]
1. O=C1C=C(/C([S-])=C/C=C/Br)C(=O)O1; ΔE = 29.7 ± 0.9 kcal/mol   Ea = 52.1 ± 1.1 kcal/mol
2. O=C1OC([O-])=CC1=C=CC(Br)C=S; ΔE = 63.8 ± 0.9 kcal/mol   Ea = 72.7 ± 0.9 kcal/mol
3. O=C1OC([O-])=CC1=C=C/C=C\SBr; ΔE = 61.5 ± 0.9 kcal/mol   Ea = 73.5 ± 2.3 kcal/mol